Computed reactions, easiest found (gas phase, electronic energies; products apart; closed-shell steps only; machine-learned potential)

Start: C[SiH2]C1CC1

| product | barrier (kJ/mol) | reaction energy (kJ/mol) | kind |
|---|---|---|---|
| C=CC[SiH2]C | 279 ± 8 | -26 ± 1 |  |
| CC/C=[SiH]/C | 296 ± 8 | +57 ± 1 |  |
| C=[SiH]C1CC1.[H][H] | 383 ± 2 | +237 ± 2 | loss of hydrogen |
| C.C1[C@@H]2[SiH2][C@H]12 | 409 ± 2 | +176 ± 1 | loss of methane |
| C[SiH]=C1CC1.[H][H] | 413 ± 2 | +258 ± 2 | loss of hydrogen |


Start: N#CC1(Br)CCC1=C=O

| product | barrier (kJ/mol) | reaction energy (kJ/mol) | kind |
|---|---|---|---|
| N#CC1=C(C(=O)Br)CC1 | 127 ± 3 | -63 ± 3 | [1,3] shift of a group |
| O=C1N=C(Br)C2=C1CC2 | 202 ± 9 | +41 ± 3 |  |


Start: CC#C[C@@H]1[Si@@H](C=O)P1C

| product | barrier (kJ/mol) | reaction energy (kJ/mol) | kind |
|---|---|---|---|
| C=P[SiH](C=O)C=C=CC | 139 ± 3 | +3 ± 3 |  |
| C/C=C1\[C@H]2P(C)[Si@@]12C=O | 196 ± 3 | -16 ± 3 |  |
| C=C=C=C[SiH](C=O)PC | 217 ± 3 | +30 ± 3 |  |


Start: SC[SiH2]Br

| product | barrier (kJ/mol) | reaction energy (kJ/mol) | kind |
|---|---|---|---|
| Br.C1[SiH2]S1 | 217 ± 1 | +153 ± 1 | loss of hydrogen bromide |
| Br[SiH]1CS1.[H][H] | 261 ± 1 | +76 ± 1 | loss of hydrogen |
| C[SiH](S)Br | 295 ± 1 | -123 ± 1 |  |
| Br.[SiH2]=CS | 331 ± 1 | +311 ± 1 | loss of hydrogen bromide |
| S/C=[SiH]\Br.[H][H] | 344 ± 1 | +240 ± 1 | loss of hydrogen |


Start: COC1CN1C=N

| product | barrier (kJ/mol) | reaction energy (kJ/mol) | kind |
|---|---|---|---|
| COC1CNC=N1 | 243 ± 2 | -120 ± 2 | [1,3] shift of a group |
| COC(C)N=C=N | 250 ± 9 | -91 ± 2 |  |
| CO/C=C\N=C/N | 258 ± 9 | -66 ± 2 |  |
| C#N.COC1CN1 | 270 ± 2 | +52 ± 2 | loss of hydrogen cyanide |
| C=C(/N=C\N)OC | 278 ± 9 | -86 ± 2 |  |
| CN(C=N)CC=O | 319 ± 2 | -117 ± 2 |  |
| COC1CN1.[C-]#[NH+] | 340 ± 2 | +115 ± 2 |  |


Start: CC(C)(N)CC(=O)Cl

| product | barrier (kJ/mol) | reaction energy (kJ/mol) | kind |
|---|---|---|---|
| CC1(C)CC(=O)N1.Cl | 102 ± 2 | +45 ± 2 | loss of hydrogen chloride |
| C=C(O)Cl.CC(C)=N | 162 ± 2 | +149 ± 2 |  |
| C=C(C)N.C=C(O)Cl | 217 ± 2 | +165 ± 2 |  |
| CC1(C)CC(O)(Cl)N1 | 219 ± 2 | +69 ± 2 |  |
| C=C(C)CC(=O)Cl.N | 316 ± 2 | +70 ± 2 | loss of ammonia |
| CC(C)(N)CCl.[C-]#[O+] | 329 ± 2 | +41 ± 2 | loss of carbon monoxide |